Calculated reactions, lowest barriers found (electronic energies, gas phase; relative to separate molecules; products in contact)

C=[N+](C)[O-].COC(=O)/C=C/N(C)C

| product | barrier (kcal/mol) | reaction energy (kcal/mol) | kind |
|---|---|---|---|
| COC(=O)[C@H]1CN(C)O[C@@H]1N(C)C | 11 ± 1 | -25 ± 1 | [3+2] cycloaddition |
| COC1(/C=C/N(C)C)OCN(C)O1 | 25 ± 1 | 2 ± 1 | [3+2] cycloaddition |
| C=N[O-].COC(=O)/C=C/[N+](C)(C)C | 78 ± 2 | 37 ± 1 | substitution at carbon |